Calculated start, saddle point and product (gas phase, no zero-point energy; ±0.6 kcal/mol)

C=C(O)N(C)C#N → C=C=O.CN=C=N (loss of ketene)

13
reactant, positions in Å
C 1.7 -0.7 0.1
C 0.5 -0.5 0.7
O 0.2 -0.9 1.9
N -0.6 0.2 0.0
C -0.4 0.8 -1.3
C -1.7 0.4 0.7
N -2.7 0.5 1.3
H 2.4 -1.2 0.6
H 1.9 -0.3 -0.9
H -0.6 -0.7 2.2
H 0.4 1.5 -1.3
H -0.2 -0.0 -2.0
H -1.3 1.2 -1.6

13
transition state, 45.6 kcal/mol above the reactant
C 1.4 -1.3 -0.1
C 0.5 -0.8 0.7
O 0.2 -0.6 1.9
N -0.7 0.1 -0.3
C -0.2 1.1 -1.2
C -1.6 0.3 0.5
N -2.1 0.3 1.6
H 2.2 -1.8 0.4
H 1.2 -1.3 -1.1
H -1.1 -0.0 2.1
H 0.4 1.9 -0.6
H 0.6 0.7 -1.9
H -0.9 1.6 -1.7

13
product, 13.3 kcal/mol relative to the reactant
C 1.5 -1.8 -0.1
C 1.1 -1.3 1.1
O 0.8 -0.8 2.1
N -1.0 0.4 -0.6
C -0.3 1.4 -1.2
C -1.5 0.5 0.5
N -2.2 0.5 1.5
H 2.4 -2.3 -0.1
H 0.8 -1.7 -0.9
H -1.7 0.2 2.4
H -0.3 2.4 -0.6
H 0.7 1.1 -1.4
H -0.7 1.6 -2.2

Changing bonds at start, saddle and product (Å; atoms numbered as listed): C2-N4 1.41, 1.82, 3.17; O3-H10 0.96, 1.43, 2.70; N7-H10 2.52, 1.17, 1.01


CC(C)=COC(=O)CBr → C=C(C)C=O.O=CCBr

18
reactant, positions in Å
C -2.3 -0.1 1.6
C -0.9 0.1 1.0
C 0.0 1.0 1.8
C -0.6 -0.5 -0.1
O 0.7 -0.3 -0.6
C 0.9 -0.7 -1.9
O 0.1 -1.2 -2.6
C 2.3 -0.5 -2.3
Br 2.7 1.4 -2.4
H -2.3 -0.5 2.6
H -2.9 -0.7 0.9
H -2.8 0.9 1.7
H 0.1 0.6 2.8
H 1.0 1.0 1.3
H -0.4 2.0 1.9
H -1.3 -1.1 -0.7
H 2.5 -0.9 -3.3
H 3.0 -0.9 -1.6

18
transition state, 65.9 kcal/mol above the reactant
C -2.3 -0.3 1.4
C -0.9 -0.3 1.0
C -0.0 0.8 1.0
C -0.3 -1.4 0.4
O 0.8 -1.3 -0.2
C 0.7 0.1 -1.4
O -0.2 -0.0 -2.2
C 2.2 0.3 -1.8
Br 3.1 1.6 -0.7
H -2.4 0.0 2.5
H -2.8 -1.2 1.3
H -2.9 0.4 0.8
H 1.0 0.7 1.3
H 0.4 0.8 -0.3
H -0.5 1.8 1.2
H -0.8 -2.4 0.3
H 2.2 0.7 -2.8
H 2.7 -0.6 -1.7

18
product, 25.3 kcal/mol relative to the reactant
C -2.3 -0.6 1.7
C -0.9 -0.4 1.3
C -0.1 0.5 1.8
C -0.4 -1.4 0.3
O 0.7 -1.4 -0.1
C 0.7 0.8 -2.1
O 0.0 0.6 -3.0
C 2.2 0.6 -2.1
Br 3.1 2.0 -1.2
H -2.6 0.2 2.5
H -2.5 -1.6 2.1
H -3.0 -0.5 0.9
H 1.0 0.6 1.4
H 0.3 1.2 -1.1
H -0.4 1.3 2.5
H -1.1 -2.2 0.1
H 2.6 0.5 -3.1
H 2.4 -0.3 -1.5

Bond lengths, start to saddle to product (Å; atoms in order): C3-H14 1.09, 1.34, 2.97; O5-C6 1.34, 1.93, 2.94; C6-H14 3.69, 1.34, 1.10


CN1OCCC12CO2 → CN1OCCC1C=O

17
reactant, positions in Å
C 1.3 1.4 -0.7
N 0.1 0.5 -0.8
O 0.7 -0.8 -1.4
C 0.4 -1.8 -0.5
C -0.9 -1.3 0.2
C -0.5 0.1 0.4
C -1.1 1.1 1.2
O 0.1 0.5 1.6
H 2.0 1.0 -0.0
H 1.7 1.6 -1.7
H 0.9 2.3 -0.3
H 0.2 -2.7 -1.0
H 1.2 -1.9 0.3
H -1.1 -1.8 1.2
H -1.8 -1.4 -0.4
H -2.0 0.8 1.8
H -1.1 2.2 1.0

17
transition state, 31.9 kcal/mol above the reactant
C 1.0 1.7 -0.8
N 0.7 0.4 -0.3
O 0.9 -0.7 -1.2
C 0.6 -1.9 -0.5
C -0.5 -1.5 0.5
C -0.3 0.0 0.5
C -1.2 0.9 1.3
O -1.9 0.5 2.3
H 1.9 1.7 -1.3
H 0.2 2.0 -1.5
H 1.0 2.4 0.0
H 0.3 -2.6 -1.3
H 1.5 -2.2 -0.0
H -0.3 -1.9 1.5
H -1.5 -1.7 0.1
H -1.7 0.8 0.2
H -0.8 2.0 1.3

17
product, -18.8 kcal/mol relative to the reactant
C 0.8 1.7 -1.0
N 0.7 0.5 -0.2
O 0.9 -0.6 -1.2
C 0.6 -1.8 -0.4
C -0.7 -1.4 0.3
C -0.6 0.2 0.4
C -0.6 0.8 1.8
O -1.2 0.3 2.7
H 1.7 1.8 -1.4
H -0.0 1.7 -1.8
H 0.6 2.5 -0.3
H 0.5 -2.6 -1.1
H 1.4 -2.0 0.3
H -0.8 -1.8 1.3
H -1.6 -1.7 -0.2
H -1.4 0.6 -0.2
H -0.1 1.7 1.9

Changing bonds at start, saddle and product (Å; atoms numbered as listed): C6-O8 1.44, 2.39, 2.40; C7-H16 1.08, 1.24, 2.13; C6-H16 2.20, 1.67, 1.10